Isomers by computed energy, eV (gas phase, electronic energies; best shapes found; from a machine-learned potential)

| isomer | energy |
|---|---|
| CCC(SC)C(C)=O | 0.00 |
| CCCSCC(C)=O | 0.01 ± 0.02 |
| CC[C@H]1SC[C@]1(C)O | 0.34 ± 0.02 |

| isomer | energy |
|---|---|
| C=C/C(Br)=C(/Cl)CP | 0.00 |
| C=C(Br)/C=C(\Cl)CP | 0.01 ± 0.02 |
| PC[C@]1(Cl)[C@@H]2C[C@@]21Br | 1.23 ± 0.02 |

| isomer | energy |
|---|---|
| C=CC(=S)C(=S)CC(C)O | 0.00 |
| C=C/C(S)=C1/S[C@H]1[C@@H](C)O | 0.25 ± 0.03 |
| C=C=C(S)C(=S)CC(C)O | 0.50 ± 0.03 |
| CC1=C(C(=S)CC(C)O)S1 | 0.85 ± 0.03 |
| C=C1C(=S)[C@]1(S)C[C@@H](C)O | 1.20 ± 0.03 |
| C=C1C(=S)[C@]1(S)C[C@H](C)O | 1.21 ± 0.03 |
| C=C1[OH+]C(C)CC([S-])=C1S | 1.57 ± 0.03 |

| isomer | energy |
|---|---|
| C=NC(C)(O)C#CS | 0.00 |
| CN1OC1(C)C=C=S | 1.08 ± 0.02 |
| C=NOC(C)=C=CS | 1.23 ± 0.02 |
| CC1=C=C(S)ON1C | 1.38 ± 0.02 |
| CN1OC1(C)C#CS | 1.68 ± 0.02 |
| C[N-]OC(C)=C=C=[SH+] | 2.65 ± 0.02 |

| isomer | energy |
|---|---|
| CC(OC=O)C(=O)CP | 0.00 |
| CC(C=O)(CP)OC=O | 0.22 ± 0.03 |
| C=C1O[C@H](OC)O[C@H]1P | 1.25 ± 0.03 |
| COC1OC=C(CP)O1 | 1.29 ± 0.03 |
| CO[C@H]1O[C@@H]1C(=O)CP | 1.66 ± 0.03 |
| COC1=[O+][C-](CP)CO1 | 3.56 ± 0.09 |

| isomer | energy |
|---|---|
| N#CC1=CCCC1 | 0.00 |
| C=C/C(C#N)=C\C | 0.62 ± 0.02 |
| C=CC1(C#N)CC1 | 1.15 ± 0.02 |
| N=C1C=CC12CC2 | 2.19 ± 0.02 |